Calculated reaction path (electronic energies, gas phase; from a machine-learned potential, ±0.6 kcal/mol)

S=C(Cl)C1CCC=NC1 → C=NC1CCC=C(Cl)S1 ([3,3] sigmatropic shift)

17
reactant, positions in Å
S 1.73 -2.16 -0.62
C 1.85 -0.63 -0.14
Cl 3.32 -0.06 0.63
C 0.84 0.48 -0.30
C -0.37 0.12 -1.15
C -1.33 -0.81 -0.42
C -1.35 -0.61 1.06
N -0.62 0.17 1.75
C 0.36 1.01 1.07
H 1.40 1.29 -0.77
H -0.88 1.06 -1.38
H -0.05 -0.33 -2.09
H -2.35 -0.68 -0.80
H -1.08 -1.86 -0.61
H -2.06 -1.22 1.62
H 1.20 1.15 1.74
H -0.10 1.99 0.91

17
transition state, 35.1 kcal/mol above the reactant
S 0.17 2.22 -0.42
C 1.42 1.11 -0.47
Cl 2.68 1.26 -1.65
C 1.28 -0.10 0.19
C 0.29 -0.14 1.33
C -1.20 0.01 0.90
C -1.36 0.54 -0.50
N -0.86 -0.13 -1.54
C 0.02 -1.07 -1.22
H 2.09 -0.82 0.15
H 0.53 0.69 2.00
H 0.42 -1.07 1.89
H -1.68 -0.97 0.93
H -1.72 0.65 1.60
H -2.20 1.19 -0.70
H 0.64 -1.46 -2.03
H -0.15 -1.75 -0.39

17
product, 12.6 kcal/mol relative to the reactant
S 0.09 2.07 -0.60
C 1.50 1.08 -0.36
Cl 2.85 1.39 -1.40
C 1.52 0.08 0.53
C 0.38 -0.10 1.48
C -1.04 -0.00 0.87
C -1.12 0.70 -0.48
N -0.97 -0.09 -1.69
C -0.46 -1.25 -1.62
H 2.38 -0.57 0.58
H 0.46 0.68 2.24
H 0.48 -1.05 2.01
H -1.49 -0.99 0.77
H -1.67 0.56 1.56
H -2.08 1.22 -0.58
H -0.32 -1.81 -2.54
H -0.16 -1.74 -0.69

Bond lengths, start to saddle to product (Å; atoms in order): C4–C9 1.54, 2.12, 3.20; S1–C7 3.83, 2.28, 1.83